Computed reactant, transition state and product (gas phase, electronic energies; ±0.6 kcal/mol)

C[C@H]1[C@@](C)(P)S[C@]1(O)Cl → C[C@@H]1C(=O)S[C@]1(C)P.Cl (loss of hydrogen chloride)

Reactant (Å):
C -0.567 0.142 1.814
C 0.342 -0.223 0.655
C -0.351 -0.316 -0.738
C 0.232 -1.427 -1.608
P -2.199 -0.508 -0.726
S 0.301 1.342 -1.211
C 1.269 0.957 0.263
O 1.370 2.035 1.118
Cl 2.950 0.361 -0.088
H -1.295 -0.650 1.980
H -1.091 1.077 1.624
H 0.013 0.267 2.726
H 0.901 -1.130 0.886
H 1.319 -1.376 -1.613
H -0.120 -1.339 -2.635
H -0.070 -2.403 -1.221
H -2.542 0.796 -0.312
H -2.366 -0.217 -2.098
H 2.121 1.891 1.703

Transition state (Å), 19.0 kcal/mol above it:
C -0.675 0.147 1.852
C 0.253 -0.137 0.676
C -0.416 -0.269 -0.728
C 0.274 -1.313 -1.596
P -2.252 -0.528 -0.760
S 0.187 1.439 -1.171
C 0.982 1.126 0.286
O 1.645 1.989 0.982
Cl 3.281 -0.084 0.233
H -1.312 -0.717 2.035
H -1.304 1.018 1.674
H -0.082 0.331 2.746
H 0.920 -0.964 0.898
H 1.356 -1.195 -1.531
H -0.041 -1.233 -2.636
H 0.010 -2.308 -1.233
H -2.654 0.760 -0.345
H -2.404 -0.241 -2.134
H 2.450 1.458 1.270

Product (Å), at -11.7 kcal/mol:
C -0.324 -0.259 1.700
C 0.357 -0.097 0.352
C -0.511 -0.129 -0.945
C -0.077 -1.204 -1.931
P -2.346 -0.285 -0.662
S 0.071 1.556 -1.441
C 0.903 1.295 0.096
O 1.642 2.004 0.726
Cl 3.299 0.297 2.787
H -0.769 -1.250 1.786
H -1.107 0.484 1.841
H 0.406 -0.141 2.497
H 1.176 -0.817 0.267
H 0.998 -1.144 -2.104
H -0.583 -1.091 -2.889
H -0.313 -2.193 -1.535
H -2.566 0.982 -0.084
H -2.713 0.140 -1.959
H 2.674 1.129 2.016

Changing bonds at start, saddle and product (Å; atoms numbered as listed): C7–Cl9 1.82, 2.60, 3.74; O8–H19 0.96, 1.01, 1.87; Cl9–H19 2.50, 2.04, 1.29


C=C1CNOC(C)S1 → C=CONCC(C)=S

Reactant (Å):
C -1.905 -0.717 -1.653
C -1.268 -0.262 -0.573
C -0.984 1.194 -0.341
N 0.432 1.372 -0.017
O 0.631 0.844 1.312
C 0.764 -0.554 1.227
C 1.915 -1.003 0.353
S -0.829 -1.341 0.747
H -2.256 -0.028 -2.409
H -2.105 -1.770 -1.790
H -1.174 1.753 -1.258
H -1.625 1.572 0.462
H 0.609 2.357 0.139
H 0.914 -0.869 2.259
H 2.039 -2.080 0.449
H 2.829 -0.507 0.679
H 1.732 -0.760 -0.690

Transition state (Å), 51.4 kcal/mol above it:
C -0.846 -0.799 -1.452
C -1.340 -0.278 -0.248
C -1.152 1.207 0.005
N 0.295 1.449 0.155
O 0.710 0.792 1.382
C 1.020 -0.505 1.146
C 1.527 -0.960 -0.069
S -1.449 -1.264 1.092
H -0.728 -0.136 -2.303
H -1.059 -1.836 -1.676
H -1.454 1.805 -0.857
H -1.715 1.509 0.888
H 0.439 2.421 0.402
H 1.057 -1.066 2.067
H 1.936 -1.960 -0.053
H 2.045 -0.224 -0.672
H 0.435 -0.953 -0.908

Product (Å), at 13.7 kcal/mol:
C -1.128 -1.147 -1.137
C -1.868 -0.359 -0.107
C -1.310 1.006 0.223
N 0.136 1.055 0.077
O 0.644 0.326 1.209
C 1.832 -0.283 0.934
C 2.529 -0.247 -0.199
S -3.230 -0.871 0.607
H -0.988 -0.546 -2.037
H -1.659 -2.063 -1.373
H -1.710 1.716 -0.507
H -1.648 1.306 1.217
H 0.441 2.008 0.256
H 2.156 -0.825 1.812
H 3.457 -0.793 -0.240
H 2.192 0.296 -1.065
H -0.126 -1.378 -0.771

Bond lengths, start to saddle to product (Å; atoms in order): C6–S8 1.84, 2.58, 5.11; C7–H17 1.09, 1.38, 2.94; C1–H17 3.76, 1.40, 1.09